[R]C=C with vinyl alcohol (addition): calculated barriers for 5 substituents R (gas phase, no zero-point energy; relative to separate molecules; lowest routes found)

R = isopropyl: C=CC(C)C.C=CO → C=COC(C)C(C)C

R,barrier / eV,reaction energy / eV
isopropyl,2.12 ± 0.01,-0.80 ± 0.01
bromo,2.28 ± 0.02,-0.94 ± 0.02
carbamoyl,2.30 ± 0.03,-0.76 ± 0.02
trifluoromethoxy,2.13 ± 0.03,-0.96 ± 0.03
H,2.25 ± 0.01,-0.83 ± 0.01